Addition, calculated (gas phase, electronic energies; relative to separate molecules; closed-shell steps only; machine-learned potential)

barrier, reaction energy in kcal/mol
C=N/C=C1/CO1.OCOC#CCl>>C/N=C\[C@]1([C@@H](O)OC#CCl)CO1  58.1 ± 0.8  -31.5 ± 0.8
C[C@H]1[C@H]2C[C@@H]1S2.O=CC=C=S>>C[C@H]1[C@H]2C[C@]1(C(=S)/C=C\O)S2  39.4 ± 0.8  -34.2 ± 0.8
CCCN=C=S.CO/C(F)=N\O>>CC/C=N/C(=S)C(F)(NO)OC  53.9 ± 0.8  -1.7 ± 0.8
C#CP(C)C=N.C=C(CO)CO>>C=C(CO)CO/C=C/P(C)C=N  50.9 ± 0.8  -29.6 ± 0.8
COC1=C(N)OO1.NC(N)=C(F)Cl>>CO[C@]1(C(N)(N)[C@H](F)Cl)OOC1=N  16.7 ± 0.9  -46.9 ± 0.9
C1OP[C@H]2O[C@@H]12.CN1C=C1CF>>C[NH+]1[CH-]C1(CF)P1OCC2OC21  29.4 ± 0.9  -22.5 ± 0.8
C=C=C(F)CS.O=COC1NS1>>C=C[C@](F)(CS)N1S[C@H]1OC=O  60.5 ± 0.9  -40.6 ± 0.9
C1=NCCCO1.N=C=C(S)C=O>>N=C(C1=NCCCO1)/C(S)=C\O  40.8 ± 0.8  -31.1 ± 0.8
C#CC(=C)SN.CSCN=S>>C=C(SN)C(=C)S/N=C/SC  19.6 ± 2.1  -59.3 ± 2.1
BrC1OC[SiH2]1.C=NC(=C)F>>C/N=C(\F)C[Si@H]1CO[C@H]1Br  33.7 ± 0.7  -43.7 ± 0.7
CC(S)O[SiH3].Cc1nc(O)cn1C>>C[C@H](S)O[SiH2][C@@H]1C(O)=N[C@@H](C)N1C  35.0 ± 0.9  -8.0 ± 0.9
CCSSC.NOC(=O)C=S>>CSSC(C)S/C=C(\O)ON  48.1 ± 0.8  -6.1 ± 0.8
FC1CCC1.O=C=NCBr>>O=C(NCBr)[C@@H]1C[C@@H](F)C1  66.5 ± 0.7  -21.8 ± 0.7
C#CC(=S)CC.OCCC(F)Cl>>CCC(S)=C=COCCC(F)Cl  29.8 ± 0.8  -16.6 ± 0.8
C=CC1(C)CP1.C=CCC(=C)C>>C=CCC(=C)C[C@H](C)[C@]1(C)CP1  36.8 ± 0.8  -23.3 ± 0.8
C=C(Cl)C=N.O=CCC(=O)F>>N=C[C@H](Cl)C[C@H](C=O)C(=O)F  78.8 ± 0.8  -21.0 ± 0.8
C=C1CNPS1.COCC(=O)F>>COCC(O)(F)CC1=CNPS1  33.3 ± 0.9  -12.6 ± 0.8
CB(C)CCO.N=C/C=C/F>>CB(C)CCOC(F)CC=N  49.0 ± 0.8  -24.3 ± 0.8
C#CC(=S)CC.OCCC(F)Cl>>C=C(OCCC(F)Cl)C(=S)CC  49.8 ± 0.8  -32.1 ± 0.8
C/C=C/C(N)F.CN(C)/C=N/O>>CC[C@H](O/N=C/N(C)C)[C@@H](N)F  58.2 ± 0.8  -15.0 ± 0.8
C1N=NC2=NC12.OC1NCNN1>>O[C@H]1NCNN1N1C[C@H]2NC2=N1  49.6 ± 0.8  +11.9 ± 0.8
N#COCCCl.SC1=C2CN2O1>>N=C(OCCCl)C12CN1OC2=S  -4.3 ± 0.8  -83.5 ± 0.8
C=C1C/C1=C/C.O=c1onc(O)s1>>C/C=C1/CC1(C)n1oc(=O)sc1=O  20.6 ± 0.9  -38.5 ± 0.9
C#CC1=CCN1.C=C(C)CSC>>C#CC1=NCC1C(C)(C)CSC  28.8 ± 0.8  -31.9 ± 0.8
COC(=S)CP.N/N=C/SS>>COC(=S)CPC(NN)SS  42.0 ± 2.2  -13.8 ± 0.8